Lowest calculated barriers found (gas phase, no zero-point energy; reactants and products apart; closed-shell steps only)

From CPC(=O)N(C)C
* C/P=C(/O)N(C)C, ΔE = +21.4 ± 0.5 kcal/mol; activation energy 44.9 ± 0.5 kcal/mol
* C/P=C(\[O-])[NH+](C)C, ΔE = +24.8 ± 0.5 kcal/mol; activation energy 52.5 ± 0.5 kcal/mol
* C/N=C(/OC)PC, ΔE = +18.6 ± 0.5 kcal/mol; activation energy 71.1 ± 0.5 kcal/mol
* COC(=P)N(C)C, ΔE = +30.3 ± 0.5 kcal/mol; activation energy 83.1 ± 0.5 kcal/mol
* CN(C)C1OP1C, ΔE = +20.9 ± 0.5 kcal/mol; activation energy 83.3 ± 2.1 kcal/mol
* C=P.CN(C)C=O, ΔE = +29.5 ± 0.5 kcal/mol; activation energy 101.6 ± 0.5 kcal/mol
From COCC1=CC(=O)C=CC1=O.[CH2-][S+](C)C
* COCC1=CC(=O)C(C[S+](C)C)C=C1[O-], ΔE = -17.2 ± 1.1 kcal/mol; activation energy 5.1 ± 1.1 kcal/mol
From COC1C([SiH2]N)=CCP1C#N
* C=O.N#CP1C=C([SiH2]N)CC1, ΔE = +9.8 ± 0.8 kcal/mol; activation energy 49.1 ± 0.8 kcal/mol
* C=CC([SiH2]N)/C(OC)=P\C#N, ΔE = +13.7 ± 0.8 kcal/mol; activation energy 73.2 ± 0.8 kcal/mol
* C=C[C@]1([SiH2]N)N=C=P[C@@H]1OC, ΔE = +75.3 ± 0.8 kcal/mol; activation energy 78.1 ± 0.8 kcal/mol
From C=C1O/C1=C\S.CC1CCN=N1
* CC1CC[N-]N1CC1=C(C=[SH+])O1, ΔE = +22.3 ± 2.2 kcal/mol; activation energy 28.8 ± 0.8 kcal/mol
* C=C1O[C@]1(CS)N1N=CC[C@H]1C, ΔE = -36.3 ± 0.8 kcal/mol; activation energy 40.1 ± 0.9 kcal/mol
From CC(=O)OC(C)(C)NO
* CC(=O)O.CC(C)=NO, ΔE = +4.0 ± 0.6 kcal/mol; activation energy 20.6 ± 0.6 kcal/mol
* C=C(C)NO.CC(=O)O, ΔE = +19.2 ± 0.6 kcal/mol; activation energy 37.0 ± 0.6 kcal/mol
* CC(=O)ONC(C)(C)O, ΔE = +0.2 ± 0.6 kcal/mol; activation energy 62.9 ± 0.6 kcal/mol
* C=C=O.CC(C)(O)NO, ΔE = +37.1 ± 0.6 kcal/mol; activation energy 77.1 ± 0.6 kcal/mol
* C=C(O)OC(C)(C)NO, ΔE = +27.1 ± 0.6 kcal/mol; activation energy 78.3 ± 0.6 kcal/mol
* CNC(C)(O)OC(C)=O, ΔE = -31.8 ± 0.6 kcal/mol; activation energy 86.0 ± 0.6 kcal/mol
From CN1N[C@](C)(O)[C@@H]1N
* C[N-]NC(C)(O)C=[NH2+], ΔE = +43.5 ± 2.1 kcal/mol; activation energy 48.9 ± 2.1 kcal/mol
* CNNC(C)(O)C=N, ΔE = -0.6 ± 0.6 kcal/mol; activation energy 50.7 ± 0.6 kcal/mol
* C=C(O)C(N)N(C)N, ΔE = -0.1 ± 0.6 kcal/mol; activation energy 75.6 ± 0.6 kcal/mol
* CC(=O)C(N)N(C)N, ΔE = -10.3 ± 0.6 kcal/mol; activation energy 79.2 ± 0.6 kcal/mol
From CN=C=[S+]C(C)(C)C
* C/N=C/[S+]1CC1(C)C, ΔE = +15.0 ± 0.6 kcal/mol; activation energy 62.3 ± 0.6 kcal/mol
* C/N=C(\C)[S+]=C(C)C, ΔE = +11.5 ± 0.6 kcal/mol; activation energy 75.9 ± 0.6 kcal/mol
* CC(C)=[S+][C]N(C)C, ΔE = +38.1 ± 0.6 kcal/mol; activation energy 99.2 ± 0.7 kcal/mol
From CCC1(C#CN)CCO1
* CCC(=C=C=N)CCO, ΔE = -9.3 ± 0.7 kcal/mol; activation energy 49.9 ± 0.6 kcal/mol
* CCC1=C=C(N)OCC1, ΔE = -11.1 ± 0.6 kcal/mol; activation energy 51.4 ± 0.7 kcal/mol
* C=C(C#CN)CC.C=O, ΔE = +9.8 ± 0.6 kcal/mol; activation energy 53.2 ± 2.1 kcal/mol
* C=C.NC=C=C1CCO1, ΔE = +24.4 ± 0.6 kcal/mol; activation energy 58.0 ± 0.7 kcal/mol
* CCC(=C=CN)CC=O, ΔE = -21.1 ± 0.6 kcal/mol; activation energy 60.0 ± 0.6 kcal/mol
* C=C.CCC(=O)C#CN, ΔE = +1.6 ± 0.6 kcal/mol; activation energy 62.9 ± 2.1 kcal/mol
* CCC1(C=C=N)CCO1, ΔE = -12.6 ± 0.6 kcal/mol; activation energy 74.1 ± 0.7 kcal/mol
From OC1=C(F)C(S)C1
* C=C(O)/C(F)=C/S, ΔE = -11.6 ± 0.5 kcal/mol; activation energy 29.6 ± 0.5 kcal/mol
* [OH+]=C1C[C@H]([S-])[C@H]1F, ΔE = +44.6 ± 2.1 kcal/mol; activation energy 55.1 ± 0.7 kcal/mol
* O=C1CC=C1F.S, ΔE = +8.8 ± 0.5 kcal/mol; activation energy 59.2 ± 0.5 kcal/mol
* O[C@H]1C[C@@H]2S[C@]12F, ΔE = +1.9 ± 0.5 kcal/mol; activation energy 61.5 ± 2.1 kcal/mol
* C/C(O)=C(/F)C=S, ΔE = -16.4 ± 0.5 kcal/mol; activation energy 70.3 ± 0.5 kcal/mol
* OC1=C(F)C=C1.S, ΔE = +61.6 ± 0.5 kcal/mol; activation energy 70.3 ± 0.5 kcal/mol
* CC(S)C(F)=C=O, ΔE = +0.4 ± 0.5 kcal/mol; activation energy 79.4 ± 0.6 kcal/mol
From CC[C@]1(SCN)NN[C@@H](O)O1
* CCC(O)(NNC=O)SCN, ΔE = -8.1 ± 0.8 kcal/mol; activation energy 44.2 ± 0.8 kcal/mol
* C=N.CC[C@]1(S)NN[C@@H](O)O1, ΔE = +20.0 ± 0.8 kcal/mol; activation energy 48.2 ± 0.8 kcal/mol
* CCC1(SCN)NN=CO1.O, ΔE = +5.1 ± 0.8 kcal/mol; activation energy 56.0 ± 0.8 kcal/mol
From C=COC(F)CN(C)O
* C=COC(F)/C=N/C.O, ΔE = -22.0 ± 0.6 kcal/mol; activation energy 60.3 ± 0.6 kcal/mol
* C=CO/C=C/N(C)O.F, ΔE = +20.4 ± 0.6 kcal/mol; activation energy 61.1 ± 0.6 kcal/mol
* C=COC(F)CN=C.O, ΔE = -21.6 ± 0.6 kcal/mol; activation energy 62.8 ± 0.6 kcal/mol
* C=COC(F)/C=N\C.O, ΔE = -16.3 ± 0.6 kcal/mol; activation energy 63.6 ± 0.6 kcal/mol
* CN1CC(F)OCCO1, ΔE = -8.8 ± 0.6 kcal/mol; activation energy 75.0 ± 0.6 kcal/mol
* C=CO[C@H](F)[C@@H](O)NC, ΔE = -33.7 ± 0.6 kcal/mol; activation energy 90.0 ± 0.7 kcal/mol
From N[C@H]1C[C@H]([C@@H](O)F)[C@@H]1O
* F.N[C@H]1C[C@H](C=O)[C@@H]1O, ΔE = +13.9 ± 0.6 kcal/mol; activation energy 46.8 ± 0.6 kcal/mol
* F.N[C@H]1C/C(=C\O)[C@@H]1O, ΔE = +24.8 ± 0.6 kcal/mol; activation energy 61.5 ± 0.6 kcal/mol
* C=CC(O)F.N/C=C\O, ΔE = +23.5 ± 0.6 kcal/mol; activation energy 67.0 ± 2.1 kcal/mol
* C[C@H]1[C@H](O)[C@@H](N)O[C@H]1F, ΔE = -16.4 ± 0.6 kcal/mol; activation energy 74.2 ± 0.6 kcal/mol
* [NH3+][C@H]1C[C@H]([C@@H](O)F)[C-]1O, ΔE = +71.5 ± 0.6 kcal/mol; activation energy 74.3 ± 0.6 kcal/mol
* NCC[C@@H](C=O)[C@@H](O)F, ΔE = -4.6 ± 0.6 kcal/mol; activation energy 80.1 ± 0.6 kcal/mol
* NC1=C[C@@H]([C@@H](O)F)C1.O, ΔE = +13.9 ± 0.6 kcal/mol; activation energy 81.5 ± 0.6 kcal/mol
* N[C@H](C=O)CC[C@@H](O)F, ΔE = -8.8 ± 0.6 kcal/mol; activation energy 82.3 ± 0.6 kcal/mol
* C[C@H]([C@@H](O)F)[C@H](O)C=N, ΔE = -5.6 ± 0.6 kcal/mol; activation energy 94.5 ± 0.6 kcal/mol